Calculated relative energies of isomers, kJ/mol (gas phase, electronic energies; best shapes found; machine-learned potential)

COC(=O)/C=C(/S)CCO  0
COC(=O)CC(=S)CCO  3 ± 3
COC(=O)CC1CCOS1  17 ± 3
COC(=O)C/C(S)=C/CO  22 ± 3
COC1(O)C=C(CCO)S1  125 ± 3

---

OCCC(=S)CCl  0
ClCC1CCOS1  8 ± 2
OC/C=C(/S)CCl  16 ± 2
SC1(CCl)CCO1  35 ± 2

---

N#C/C=C(/S)Cc1cccs1  0
N#CCC(=S)Cc1cccs1  5 ± 3
N#C/C=C1/CC2=CCC(S2)S1  146 ± 3
N#C/C=C(/[S-])CC1=[S+]CC=C1  166 ± 3
N#C/C=C(/[S-])CC1C=CC=[S+]1  221 ± 9

---

C/C(C=O)=C\C=C\F  0
C=C/C=C(/C=O)CF  18 ± 2
C=C(C=O)/C=C/CF  21 ± 2
O=CC1=CC(CF)C1  62 ± 2
O/C=C1/C/C1=C/CF  161 ± 2

---

NCc1ncncc1Br  0
N=C1N=CC(Br)=C1CN  88 ± 3
C=C(Br)/C(CN)=N\C#N  142 ± 3
NCC1=C(Br)CN=C=N1  258 ± 3
Br[C@@H]1CN=C=N[C@]12CN2  293 ± 3

---

C=C1C(=C)C(C)CC1=N  0
C=C1C(=C)[C@]2(N)C[C@H]1C2  78 ± 3
C=CC(=C)C(=C)C(=C)N  81 ± 3
C=CC1=C(C(=C)N)CC1  89 ± 3